Calculated barriers (gas phase, no zero-point energy; relative to separate molecules; ±0.8 kcal/mol)

Reactant: P[C@@H]1C[C@]12CO2.SC1C2=C1C2
Product: S/C=C1/CC1=[PH2][C@@H]1C[C@]12CO2
Barrier: 8 kcal/mol

Reactant: P[C@@H]1C[C@]12CO2.SC1C2=C1C2
Product: OC[C@@]1(SC2C3=C2C3)C[C@H]1P
Barrier: 48 kcal/mol